Substituent effects on [R]C1CS1 with methanethiolate, calculated (electronic energies, gas phase; relative to the pair in contact; lowest routes found; machine-learned potential)

R = 2-thienyl: C[S-].c1csc(C2CS2)c1 → C=C([S-])c1cccs1.CS

barrier, kcal/mol
CCC1CS1.C[S-] → C=C([S-])CC.CS: 37.3 ± 2.1
C[S-].c1csc(C2CS2)c1 → C=C([S-])c1cccs1.CS: 41.2 ± 2.1
C1CS1.C[S-] → C=C[S-].CS: 38.1 ± 2.1
C[S-].[SiH3]C1CS1 → C=C([SiH3])[S-].CS: 31.2 ± 0.4
COC(=O)C1CS1.C[S-] → C=C([S-])C(=O)OC.CS: 33.2 ± 0.8